Lowest calculated barriers found (gas phase, no zero-point energy; relative to separate molecules; products apart, ions in contact; closed-shell steps only; machine-learned potential)

**COC(CO)[SiH](C)C**
→ C=COC.C[SiH](C)O: barrier 47.0 ± 0.6 kcal/mol, ΔE -18.8 ± 0.6 kcal/mol
→ CO[Si@@H](C)[C@H](C)CO: barrier 67.5 ± 0.6 kcal/mol, ΔE -31.9 ± 0.6 kcal/mol
→ CO.C[Si](C)=CCO: barrier 74.0 ± 0.6 kcal/mol, ΔE 32.2 ± 0.6 kcal/mol
→ COC(O)C[SiH](C)C: barrier 82.5 ± 0.6 kcal/mol, ΔE -13.9 ± 0.6 kcal/mol
→ C=O.COC[SiH](C)C: barrier 98.7 ± 0.6 kcal/mol, ΔE 20.6 ± 0.6 kcal/mol

* * *

**C=COCCOCC**
→ C=COCC.CC=O: barrier 49.0 ± 0.3 kcal/mol, ΔE -0.8 ± 0.3 kcal/mol
→ C=CO.C=COCC: barrier 71.3 ± 0.3 kcal/mol, ΔE 8.5 ± 0.3 kcal/mol
→ CCOCCCC=O: barrier 74.6 ± 0.3 kcal/mol, ΔE -20.5 ± 0.3 kcal/mol
→ CC1CCOCCO1: barrier 103.7 ± 0.3 kcal/mol, ΔE -18.4 ± 0.3 kcal/mol
→ C#C.CCOCCO: barrier 108.5 ± 0.4 kcal/mol, ΔE 29.7 ± 0.3 kcal/mol

* * *

**C=CC1=C(C)CO1**
→ C=C1CO/C1=C/C: barrier 42.7 ± 0.3 kcal/mol, ΔE -2.1 ± 0.3 kcal/mol
→ CC12CC=C1OC2: barrier 61.1 ± 0.3 kcal/mol, ΔE 38.6 ± 0.3 kcal/mol
→ C/C=C1\OC=C1C: barrier 74.9 ± 0.3 kcal/mol, ΔE 0.9 ± 0.3 kcal/mol
→ C=CC#CC.C=O: barrier 77.1 ± 0.4 kcal/mol, ΔE 20.1 ± 0.3 kcal/mol

* * *

**C=C(O)C(S)NOCO**
→ C=C(O)C([S-])[NH2+]OCO: barrier 28.5 ± 0.6 kcal/mol, ΔE 12.4 ± 0.6 kcal/mol
→ C[C@@]1(O)S[C@@H]1NOCO: barrier 35.2 ± 0.7 kcal/mol, ΔE -5.9 ± 0.7 kcal/mol
→ C=C(O)/C=N/OCO.S: barrier 39.1 ± 0.6 kcal/mol, ΔE 2.4 ± 0.6 kcal/mol
→ C=C(O)C(NS)OCO: barrier 52.3 ± 0.8 kcal/mol, ΔE -24.1 ± 0.6 kcal/mol
→ C=C(O)C(S)NO.C=O: barrier 54.2 ± 0.6 kcal/mol, ΔE 17.7 ± 0.6 kcal/mol

* * *

**C[Si@@H](CO)[C@]1(F)CCC[C@@H]1O**
→ C[Si@](F)(CO)[C@H]1CCC[C@@H]1O: barrier 42.8 ± 0.8 kcal/mol, ΔE -53.8 ± 0.8 kcal/mol
→ C=[Si](C)[C@]1(F)CCC[C@@H]1O.O: barrier 71.9 ± 0.8 kcal/mol, ΔE 25.2 ± 0.8 kcal/mol
→ CCC[C@](F)(C=O)[Si@@H](C)CO: barrier 81.3 ± 0.8 kcal/mol, ΔE 7.2 ± 0.8 kcal/mol
→ C[Si@@H](CO)[C@H](F)CCCC=O: barrier 89.2 ± 0.8 kcal/mol, ΔE 8.1 ± 0.8 kcal/mol
→ C/[SiH]=C/O.O[C@H]1CCC[C@@H]1F: barrier 99.6 ± 0.8 kcal/mol, ΔE 48.1 ± 0.8 kcal/mol

* * *

**CC(C)C(N)S.CC1(SN)C=N1**
→ C=N[C@@](C)(SN)S[C@@H](N)C(C)C: barrier 40.9 ± 0.9 kcal/mol, ΔE -37.6 ± 0.8 kcal/mol

* * *

**C=CN1C(N=C)=CCOC1C**
→ CC1OCC=C2[N-]CCC=[N+]21: barrier 31.7 ± 0.8 kcal/mol, ΔE 17.8 ± 2.2 kcal/mol
→ C=C/N=C(/C=C)N=C.CC=O: barrier 38.9 ± 0.9 kcal/mol, ΔE 17.9 ± 0.8 kcal/mol
→ C=N[C@@]12[C@H]3CO[C@H](C)N1[C@@H]2C3: barrier 62.0 ± 0.8 kcal/mol, ΔE 15.7 ± 0.8 kcal/mol
→ C=C/N=C(\C)OCC=C=NC: barrier 65.9 ± 0.8 kcal/mol, ΔE 8.5 ± 0.8 kcal/mol
→ C#C.C=NC1=NC(C)OCC1: barrier 74.7 ± 0.8 kcal/mol, ΔE 28.8 ± 0.8 kcal/mol
→ C=C=NC(C)OCC=C=NC: barrier 77.1 ± 0.8 kcal/mol, ΔE 28.2 ± 0.8 kcal/mol

* * *

**C=C(NC)ON**
→ C/[NH+]=C(\C)O[NH-]: barrier 41.2 ± 0.5 kcal/mol, ΔE 15.2 ± 0.4 kcal/mol
→ C/N=C(/C)ON: barrier 57.7 ± 0.4 kcal/mol, ΔE -9.2 ± 0.4 kcal/mol
→ C=C=[NH+]C.N[O-]: barrier 73.0 ± 2.1 kcal/mol, ΔE 69.4 ± 2.0 kcal/mol